Computed reactions and their energies (gas phase, no zero-point energy; products apart; closed-shell steps only; from a machine-learned potential, ±0.03 eV)

Reactant: C[C@H](S)[C@](C)(O)P(C)C
Product: C=C(C(C)S)P(C)C.O
Reaction energy: 0.57 eV

Reactant: C[C@H](S)[C@](C)(O)P(C)C
Product: C/C(S)=C(\C)P(C)C.O
Reaction energy: 0.40 eV

Reactant: C[C@H](S)[C@](C)(O)P(C)C
Product: C[C@@H](O)[C@@](C)(S)P(C)C
Reaction energy: -0.10 eV

Reactant: C[C@H](S)[C@](C)(O)P(C)C
Product: CC(=O)C(C)S.CPC
Reaction energy: 0.46 eV

Reactant: C[C@H](S)[C@](C)(O)P(C)C
Product: CC(=O)P(C)C.CCS
Reaction energy: 0.42 eV